Isomers, calculated energies in kcal/mol (electronic energies, gas phase; best shapes found; machine-learned potential, ±0.6 kcal/mol)

CC1=CSCC1(C)Cl < CC1=C(C)C(Cl)SC1 < C=C(C)C(C)(Cl)C=S < C[C@@]1(Cl)C[C@@]1(C)C=S
0, 1, 24, 28